Computed reactant, transition state and product (gas phase, electronic energies; ±0.7 kcal/mol)

CC(=O)C#CO[Si](N)(O)S → CC(=C=C=O)O[Si](N)(O)S ([1,5] shift of a group)

Start (Å)
C 3.37 1.49 -0.85
C 2.30 1.45 0.20
O 2.38 2.07 1.24
C 1.15 0.62 -0.10
C 0.21 -0.09 -0.38
O -0.80 -0.84 -0.65
Si -2.07 -1.02 0.43
N -3.23 -1.78 -0.52
O -1.61 -1.92 1.69
S -2.64 0.86 1.17
H 3.77 0.49 -0.99
H 2.95 1.81 -1.80
H 4.16 2.18 -0.55
H -4.05 -2.18 -0.11
H -3.38 -1.51 -1.47
H -1.25 -2.79 1.50
H -1.48 1.07 1.81

Saddle point (Å), 37.5 kcal/mol above the start
C 2.65 1.30 -0.25
C 1.45 0.48 -0.56
O 0.47 0.56 0.25
C 1.40 -0.37 -1.72
C 0.20 -0.75 -1.76
O -0.97 -0.93 -1.46
Si -1.19 -0.45 0.43
N -2.75 -1.17 0.25
O -0.27 -1.55 1.20
S -1.95 1.30 1.38
H 3.50 0.63 -0.12
H 2.88 1.92 -1.12
H 2.50 1.91 0.63
H -3.54 -0.78 0.73
H -3.01 -1.69 -0.56
H -0.80 -2.29 1.50
H -0.79 1.82 1.79

Product (Å), -13.4 kcal/mol from the start
C 2.25 1.40 -0.65
C 1.09 0.46 -0.59
O 0.38 0.63 0.54
C 0.80 -0.42 -1.55
C -0.05 -1.33 -1.88
O -0.75 -2.16 -2.32
Si -0.92 -0.28 1.04
N -2.28 -0.36 0.05
O -0.28 -1.75 1.23
S -1.57 0.71 2.79
H 2.90 1.21 0.20
H 2.79 1.28 -1.58
H 1.88 2.43 -0.56
H -2.93 0.40 -0.03
H -2.35 -1.01 -0.71
H -0.85 -2.45 1.56
H -0.34 1.16 3.10

Changing bonds at start, saddle and product (Å; atoms numbered as listed): O6–Si7 1.68, 1.96, 3.86; O3–Si7 5.48, 1.95, 1.67